Calculated reactions, lowest barriers found (gas phase, no zero-point energy; products apart; closed-shell steps only; machine-learned potential)

From C[C@H]1CC[C@@](C)(F)C1=O
→ C=C1CCC(C)C1=O.F: barrier 56.5 ± 0.6 kcal/mol   ΔE 13.0 ± 0.6 kcal/mol
→ CC1=CCC(C)C1=O.F: barrier 58.0 ± 0.6 kcal/mol   ΔE 5.9 ± 0.6 kcal/mol
→ CC1=C(O)C(C)(F)CC1: barrier 76.8 ± 0.6 kcal/mol   ΔE 5.2 ± 0.6 kcal/mol
→ C=C(F)CCC(C)C=O: barrier 86.9 ± 0.6 kcal/mol   ΔE 23.0 ± 0.6 kcal/mol
→ C[C@H]1C[C@@H]2[C@@]1(O)[C@]2(C)F: barrier 98.4 ± 2.1 kcal/mol   ΔE 42.2 ± 0.6 kcal/mol

From C=C=C1C(C)CBC1(C)C
→ BCC(C)C(=C=C)C(=C)C: barrier 24.6 ± 0.7 kcal/mol   ΔE 19.2 ± 0.7 kcal/mol
→ C=CCBC(C)(C)C#CC: barrier 53.0 ± 0.7 kcal/mol   ΔE 13.9 ± 0.7 kcal/mol

From C=C=C(C=C)C1CC1
→ C=C1CC=C1C1CC1: barrier 36.5 ± 0.4 kcal/mol   ΔE -4.7 ± 0.3 kcal/mol
→ C=CC=C(C=C)C=C: barrier 55.2 ± 2.0 kcal/mol   ΔE -21.3 ± 0.3 kcal/mol
→ C=C=C(C=C)CC=C: barrier 67.5 ± 2.0 kcal/mol   ΔE -4.8 ± 0.3 kcal/mol
→ C1=CC(C2CC2)=CC1: barrier 70.5 ± 0.3 kcal/mol   ΔE -30.6 ± 0.3 kcal/mol
→ C1=CC1.C=CC#CC: barrier 73.6 ± 0.3 kcal/mol   ΔE 51.2 ± 0.3 kcal/mol
→ C#C.CC#CC1CC1: barrier 74.4 ± 0.4 kcal/mol   ΔE 39.8 ± 0.3 kcal/mol

From CC(=N)SC(=S)Cl
→ CC#N.S=C(S)Cl: barrier 19.9 ± 0.5 kcal/mol   ΔE 5.4 ± 0.5 kcal/mol
→ CC#N.Cl.S=C=S: barrier 30.6 ± 0.6 kcal/mol   ΔE -8.0 ± 0.5 kcal/mol
→ CC(=N)Cl.S=C=S: barrier 40.9 ± 0.5 kcal/mol   ΔE -11.3 ± 0.5 kcal/mol
→ C=C=N.S=C(S)Cl: barrier 44.8 ± 0.5 kcal/mol   ΔE 33.3 ± 0.5 kcal/mol
→ C=C(N)SC(=S)Cl: barrier 70.1 ± 0.5 kcal/mol   ΔE 4.6 ± 0.5 kcal/mol

From CC1=NC(C)(N)CCC1
→ CC1=CCCC(C)=N1.N: barrier 44.9 ± 0.6 kcal/mol   ΔE 15.6 ± 0.6 kcal/mol
→ CC(=N)CCCC(C)=N: barrier 55.1 ± 0.6 kcal/mol   ΔE 13.3 ± 0.6 kcal/mol
→ C=C1CCCC(C)=N1.N: barrier 70.8 ± 0.6 kcal/mol   ΔE 16.8 ± 0.6 kcal/mol
→ CCC/C(C)=N\C(C)=N: barrier 96.5 ± 0.7 kcal/mol   ΔE 12.0 ± 0.6 kcal/mol
→ CC/C=C(C)\N=C(\C)N: barrier 104.1 ± 0.7 kcal/mol   ΔE 9.9 ± 0.6 kcal/mol

From C1NN[C@H]2OC[C@@H]1O2
→ OCC1CNN=CO1: barrier 57.2 ± 0.6 kcal/mol   ΔE -2.3 ± 0.6 kcal/mol
→ O=CC1CNNCO1: barrier 70.9 ± 0.6 kcal/mol   ΔE 8.5 ± 0.6 kcal/mol
→ NN/C=C\COC=O: barrier 78.5 ± 0.6 kcal/mol   ΔE -1.7 ± 0.6 kcal/mol
→ CO/C=N/NCC=O: barrier 84.4 ± 0.6 kcal/mol   ΔE 12.8 ± 0.6 kcal/mol
→ [CH]OC(CO)CN=N: barrier 104.0 ± 0.6 kcal/mol   ΔE 75.5 ± 0.6 kcal/mol

From NC1(O)[SiH2]C=CC=C1C(=S)S
→ N.O=C1[SiH2]C=CC=C1C(=S)S: barrier 38.6 ± 0.8 kcal/mol   ΔE 7.9 ± 0.8 kcal/mol
→ N[C@]1(O)[SiH2]C=CC[C@@]12SC2=S: barrier 50.0 ± 0.8 kcal/mol   ΔE 2.5 ± 0.8 kcal/mol
→ N=C1[SiH2]C=CC=C1C(=S)S.O: barrier 53.2 ± 0.8 kcal/mol   ΔE 9.3 ± 0.8 kcal/mol

From CC([SiH3])/C=N/C(C)(C)[SiH3]
→ CC([SiH3])/C=[NH+]/C(C)(C)[SiH2-]: barrier 54.7 ± 0.6 kcal/mol   ΔE 40.6 ± 0.6 kcal/mol
→ CC([SiH3])CN1[SiH2]C1(C)C: barrier 56.0 ± 0.6 kcal/mol   ΔE 6.6 ± 0.6 kcal/mol
→ CC([SiH3])/C=N/[SiH2]C(C)C: barrier 72.6 ± 0.6 kcal/mol   ΔE -22.5 ± 0.6 kcal/mol